Calculated barriers (gas phase, no zero-point energy; relative to separate molecules; ±1.2 kcal/mol)

reaction, barrier (kcal/mol)
C1=CCC=C1.N#C/C=C\c1ccc(C#N)cc1 -> N#C/C=C\C1=CC=C(C#N)[C@H]2[C@@H]1[C@@H]1C=C[C@H]2C1 | 25.4